Isomers, calculated energies in kcal/mol (electronic energies, gas phase; best shapes found; from a machine-learned potential, ±0.4 kcal/mol)

O=C1CCC(O)(CC2CC2)O1 < CCC(=O)OC(=O)CC1CC1 < C/C=C(/O)OC(=O)CC1CC1 < CCC(=O)O/C(O)=C/C1CC1
0.0, 5.0, 21.8, 22.5